Calculated reaction energies (gas phase, no zero-point energy; products apart; ±2 kJ/mol)

product, reaction energy (kJ/mol)

CCOS(=O)(=O)O
CC[OH+]S(=O)(=O)[O-]	63
C=C.O=S(=O)(O)O	83
C.C=O.O=S(=O)=O	191
CC1OS1(=O)(O)O	242